Calculated relative energies of isomers, eV (gas phase, no zero-point energy; best shapes found; ±0.03 eV)

CP1NC(=O)OCC1=N  0.00
CPNC(=O)OCC#N  0.02
CP(N=C=O)C(=N)CO  0.21
CP(NC=O)C(=N)C=O  0.51
CP1N=C(O)OCC1=N  0.53
C=PC(=N)COC(=N)O  1.84

CC(C)=[NH+]CN  0.00
CC1C[NH2+]CN1  0.33
CC(C)=NC[NH3+]  0.41
CC1(C)NC[NH2+]1  0.95

O=CCN=C=COCF  0.00
O=CCNC#COCF  0.68
OC1CN1C#COCF  1.57
[CH2-]/[N+](C#COCF)=C\O  2.80

N=CC(=O)C(=S)Cl  0.00
[O-]c1c[nH+]sc1Cl  0.31
Oc1[c-][nH+]sc1Cl  0.77
[O-]c1cn[sH+]c1Cl  1.39